Easiest reactions found, calculated (electronic energies, gas phase; products apart; closed-shell steps only; machine-learned potential)

product, barrier, reaction energy (kcal/mol)

C=CC1C=CC=CC=C1
C=C[C@H]1[C@H]2C=CC=C[C@@H]12	11 ± 1	3 ± 1  (ring closure (ring of 3))
C1=C[C@@H]2[C@@H]3C=C[C@H]1C[C@H]23	33 ± 1	-13 ± 1
C=C1[C@H]2C=CCC=C[C@@H]12	64 ± 1	24 ± 1
C#C.C1=CC=CCC=C1	75 ± 1	37 ± 1  (loss of acetylene)

CCNC(=S)NCC(=O)O
CCN/C(S)=N\CC(=O)O	38 ± 1	16 ± 1  ([1,3] hydrogen shift)
CC/N=C(/S)NCC(=O)O	41 ± 1	19 ± 1  ([1,3] hydrogen shift)
CC[NH2+]/C([S-])=N/CC(=O)O	44 ± 1	23 ± 1  ([1,3] hydrogen shift)
CC/N=C(\[S-])[NH2+]CC(=O)O	46 ± 1	27 ± 1  ([1,3] hydrogen shift)
CC/N=C1/NCC(O)(O)S1	53 ± 1	21 ± 1
C=C.N=C(S)NCC(=O)O	62 ± 1	35 ± 1  (loss of ethylene)
CC/N=C(\S)NCC(=O)O	95 ± 1	14 ± 1
C.O=C(O)CNC1=NCS1	102 ± 1	31 ± 1  (loss of methane)

C=C1CC(N)([SiH3])NC1=O
C=C(CC(=N)[SiH3])C(=N)O	50 ± 1	22 ± 1
C=C1CC(N)([SiH3])N=C1O	51 ± 1	9 ± 1  ([1,3] hydrogen shift)
C=C1CC([SiH3])=NC1=O.N	51 ± 1	21 ± 1  (loss of ammonia)
C=C(CC(=N)[SiH3])C(N)=O	53 ± 1	7 ± 1
C=C1CC([NH3+])([SiH2-])NC1=O	57 ± 1	44 ± 1  ([1,3] hydrogen shift)
C[C@@]12C[C@@](N)(NC1=O)[SiH2]2	62 ± 2	3 ± 1
C=CCC(N)([SiH3])N=C=O	93 ± 1	14 ± 1

CC(=S)N(N)C(C)=C=O
C/C(C=O)=N\N.C=C=S	74 ± 2	19 ± 1

CC(C)=C=C(C)PN(C)C
CC(C)=C/C(C)=P/N(C)C	36 ± 1	-11 ± 1  ([1,3] hydrogen shift)
C=NC.CC(=P)C=C(C)C	37 ± 1	15 ± 1
CC1=C(C(C)C)P1N(C)C	77 ± 1	-6 ± 1

CN[C@@]1(C(=O)N=O)C[C@@H]1N
CN/C(CC=N)=C(/O)N=O	14 ± 2	-19 ± 2
N[C@H]1C[C@]12NCO/C2=N\O	42 ± 2	-22 ± 2